Loss of acetylene: 7 computed examples (gas phase, no zero-point energy; products apart; closed-shell steps only; ±0.5 kcal/mol)

reaction energy, barrier in kcal/mol
C=CC(O)N=C=CS | C#C.O/C=N/C=C/S | +19 | 60
C=CS/C=C\F | C#C.FCC=S | +39 | 66
C=CC1(C)C=CCC=C1O | C#C.CC1=CCCC=C1O | +38 | 74
C#CC1(O)CCCC1(C)C | C#C.CC1(C)CCCC1=O | +11 | 76
C#CC(=S)NC=C | C#C.C=CN=C=S | +17 | 77
C=CC(N)=C=C(CC)CO | C#C.CCC(C#CN)CO | +50 | 79
C#C[C@](Cl)(CC)[C@H](C)CC | C#C.C/C=C(/Cl)C(C)CC | +25 | 103